Calculated relative energies of isomers, eV (electronic energies, gas phase; best shapes found; from a machine-learned potential, ±0.03 eV)

isomer,energy
C=C(Cl)C(C)=O,0.00
C#CC(C)(O)Cl,1.17
CC1=CC1(O)Cl,1.61
CC1=C(Cl)C1O,1.80
CC1(O)C=C1Cl,1.86
C/C(O)=C/[C]Cl,1.97
C/C(O)=C\[C]Cl,2.33

isomer,energy
CC(=O)C(Cl)N(C)O,0.00
C/C(O)=C(\Cl)N(C)O,0.35
C=C(O)C(Cl)N(C)O,0.50
CN1O[C@](C)(O)[C@H]1Cl,0.51

isomer,energy
CC/C(S)=C\CC(=O)SC,0.00
CO[C@]1(SC)C[C@@H]1C(C)=S,1.42
C=C1S[C@H]1[C@@](C)(OC)SC,1.55
C=C(S)[C@H]1C[C@]1(OC)SC,1.62

isomer,energy
C[C@H]1N[C@@]2(C)CN1C[C@@H]2C,0.00
C=CN1C[C@H](C)[C@@](C)(N)C1,0.25
C=CN(CCC)CC(C)=N,0.76

isomer,energy
C/C=N\NC(C)(C)CO,0.00
CCNNC(C)(C)C=O,0.14
CCN1NC(C)(C)C1O,0.40

isomer,energy
C[C@H]1[C@H](C)[C@@H]2N=CC[C@H]1N2,0.00
C=C[C@H](C)[C@H]1CCN=CN1,0.39
C[C@H]1[C@@H](C)N2C=NCC[C@H]12,0.60
C=CC(C)/C=C/CNC=N,1.08